Computed reactions, easiest found (electronic energies, gas phase; relative to separate molecules; machine-learned potential, ±0.6 kcal/mol)

**C/C=C\[SiH3].C=COC**
  C=C[C@H]([SiH3])[C@@H](C)OC   reaction energy -21.2 kcal/mol, activation energy 40.7 kcal/mol
  C=CC([SiH3])CCOC   reaction energy -18.2 kcal/mol, activation energy 45.0 kcal/mol
  COCCC(C)C=[SiH2]   reaction energy -0.2 kcal/mol, activation energy 47.2 kcal/mol
  C/C=C\[SiH2]CCOC   reaction energy -28.1 kcal/mol, activation energy 56.0 kcal/mol